Isomers by computed energy, kJ/mol (gas phase, electronic energies; best shapes found)

C=C1CC(N)C(=C)N1C < CC1CCC(=C=N)N1C < C=C(C)N(C)C(=C)C=N < CC1=[N+](C)[C-](C=N)CC1
0, 66 ± 3, 80 ± 3, 97 ± 3

---

CSCC(=O)CC(O)P(C)C < CSC/C(O)=C/C(O)P(C)C < CS/C=C(/O)CC(O)P(C)C < CSC[C@]1(O)C[C@H](P(C)C)O1
0, 38 ± 3, 40 ± 3, 58 ± 3

---

CS(=O)(=O)CC(=O)CC(O)C(N)=O < CS(=O)(=O)CC(=O)CC(O)C(=N)O < CS(=O)(=O)CC1(O)CC(O)=C(N)O1 < C=S(=O)(O)CC(=O)CC(O)C(N)=O
0, 62 ± 4, 103 ± 4, 196 ± 4

---

O=C(CCC=S)N[SiH3] < C=CSCC(=O)N[SiH3] < C=CSC(=N)CO[SiH3] < C=CS/C(CO)=N\[SiH3] < C=CSC1(N[SiH3])CO1
0, 11 ± 2, 78 ± 2, 123 ± 2, 191 ± 2

---

CCC(F)CNCO < CC(CCF)NCO < CCC(CF)NCO
0, 5 ± 2, 6 ± 2

---

CC1COCCC(=O)C1 < C=C(C)CC(=O)CCO < C=C1COC(CCO)C1 < C=C1CC(O)(CCO)C1
0, 25 ± 2, 59 ± 2, 103 ± 2